Isomers by computed energy, kcal/mol (gas phase, electronic energies; best shapes found; ±0.5 kcal/mol)

| isomer | energy |
|---|---|
| C/N=C(\N)C1=NCB1 | 0 |
| CN=C=CBCN=N | 15 |
| CN=C=C1BCN1N | 39 |
| CN=C=C1[BH-]2C[N+]21N | 55 |

| isomer | energy |
|---|---|
| C=C(CO)CC(C)C | 0 |
| CC(C)CC1(O)CC1 | 5 |
| CC(C)[C@H]1C[C@H]1CO | 7 |
| CC(C)C[C@H]1C[C@H]1O | 8 |
| CC(C)CC1(C)CO1 | 9 |